Calculated reactions (electronic energies, gas phase; relative to separate molecules; closed-shell steps only)

Start: C=C(S)O[C@@H](O)[C@@H](O)CC

| product | barrier (kcal/mol) |
|---|---|
| CC(=O)S.CCC(O)C=O | 26.6 ± 0.7 |
| C=C=S.CCC(O)C(O)O | 37.7 ± 0.7 |
| CC[C@H](O)[C@H](O)OC(C)=S | 44.4 ± 0.7 |
| CC[C@@H]1O[C@](C)(S)O[C@H]1O | 49.5 ± 0.7 |

* * *

Start: CO/N=C/[C@@H](C)[C@@H](C)Cl

| product | barrier (kcal/mol) |
|---|---|
| C/C=C(C)\C=N\OC.Cl | 55.8 ± 0.6 |

* * *

Start: CN1COC=C(Cl)C1Cl

| product | barrier (kcal/mol) |
|---|---|
| C=NC.O=C/C(Cl)=C/Cl | 38.6 ± 0.7 |
| C=[N+](C)C(Cl)/C(Cl)=C\[O-] | 41.8 ± 0.6 |
| C=NC.O=C/C(Cl)=C\Cl | 42.4 ± 0.7 |
| C=N[C@@H](Cl)[C@](C)(Cl)C=O | 78.5 ± 0.6 |
| CN1COC=C1C(Cl)Cl | 90.2 ± 0.6 |

* * *

Start: CO[C@@H](C)OC[C@H](O)CO

| product | barrier (kcal/mol) |
|---|---|
| C=COC.OCC(O)CO | 64.8 ± 0.4 |
| CC=O.COCC(O)CO | 76.3 ± 0.4 |
| COC(C)OC/C=C/O.O | 79.2 ± 0.4 |
| CC(O)CO.COC(C)=O | 91.4 ± 0.5 |
| COC(C)OC.O=CCO | 100.2 ± 0.4 |

* * *

Start: CC1=CC=NC1.CC1CS1

| product | barrier (kcal/mol) |
|---|---|
| C[C@@H]1CN2C=C[C@@](C)(C2)S1 | 52.3 ± 0.7 |
| C[C@@H]1S[C@@H]1[C@]1(C)C=CNC1 | 62.7 ± 0.7 |

* * *

Start: CC1=C(O)C1NO

| product | barrier (kcal/mol) |
|---|---|
| CC(/C=[NH+]\[O-])=C\O | 20.3 ± 0.5 |
| CC(=C=O)C=N.O | 26.5 ± 0.5 |
| C/C([C]O)=C/NO | 28.9 ± 0.5 |
| CC(=C=O)CNO | 60.8 ± 0.5 |

* * *

Start: CSC1=COC1.C[C@@H]1P[C@@]1(C)O

| product | barrier (kcal/mol) |
|---|---|
| CS[C@@H]1CO[C@H]1O[C@]1(C)P[C@H]1C | 40.5 ± 0.9 |

* * *

Start: C=C(C)C1=CNOC1N

| product | barrier (kcal/mol) |
|---|---|
| C=C(C)[C@@]1(C=N)O[C@@H]1N | 38.8 ± 2.1 |
| C=C(C)c1cnoc1.N | 38.8 ± 0.6 |

* * *

Start: CC(C)(N=S)NN

| product | barrier (kcal/mol) |
|---|---|
| CC(C)(N=[SH+])N[NH-] | 18.6 ± 2.1 |
| C=C(C)NN.N=S | 52.1 ± 2.1 |

* * *

Start: ON1C(Cl)=CPC1F

| product | barrier (kcal/mol) |
|---|---|
| F.On1cpcc1Cl | 37.2 ± 0.6 |
| FC1N=C(Cl)C=P1.O | 45.5 ± 2.1 |
| O[C@@H]1P[C@@H](F)N=C1Cl | 46.1 ± 2.1 |
| [O-][NH+]1C(Cl)=CPC1F | 53.8 ± 0.6 |
| O/N=C(\Cl)[C@@H]1P[C@H]1F | 54.8 ± 2.1 |
| FC=[N+]=C(Cl)C=P.[OH-] | 60.7 ± 2.1 |

* * *

Start: C=CC=C=C=N.N/N=C\C(=O)S

| product | barrier (kcal/mol) |
|---|---|
| N=C=C1C=CCOC1(S)/C=N\N | 32.5 ± 0.8 |
| C=C/C=C(/[C-]=N)[NH2+]/N=C\C(=O)S | 35.5 ± 2.2 |
| C[C@@H](C=C=C=N)[C@H](N=N)C(=O)S | 36.6 ± 0.8 |

* * *

Start: N=C1CCC(Br)C1

| product | barrier (kcal/mol) |
|---|---|
| Br.N=C1C=CCC1 | 51.0 ± 0.5 |
| Br.N=C1CC=CC1 | 54.4 ± 0.5 |
| NC1=CCC(Br)C1 | 74.1 ± 0.5 |
| N[C@@]12C[C@H](Br)[C@@H]1C2 | 89.0 ± 2.1 |
| CC(Br)CCC#N | 93.0 ± 0.6 |
| C=C(N)CC(=C)Br | 93.4 ± 2.1 |
| CCC(Br)CC#N | 95.3 ± 0.6 |